Loss of ketene, calculated reaction energy and barrier (gas phase, electronic energies; products apart; closed-shell steps only; ±0.9 kcal/mol)

(reaction energy, barrier; kcal/mol)
CC(=O)C/C=N\C(=O)CN | C=C=O.C=CNC(=O)CN | 19.2 | 65.6
CC(=O)Oc1ccc(B(O)O)cc1 | C=C=O.OB(O)c1ccc(O)cc1 | 33.8 | 69.1
CC(=O)Oc1ccc(OC(C)=O)cc1 | C=C=O.CC(=O)Oc1ccc(O)cc1 | 34.5 | 70.1
CC(=O)/N=C/c1ccco1 | C=C=O.N=Cc1ccco1 | 31.5 | 70.7
CC(=O)OCC(=O)/N=C/c1ccccc1 | C=C=O.O=C(CO)/N=C/c1ccccc1 | 38.2 | 75.2
CC(=O)Cc1cccc(CC#N)c1 | C=C=O.Cc1cccc(CC#N)c1 | 27.9 | 90.1